Computed reactant, transition state and product (electronic energies, gas phase; ±3 kJ/mol)

C=CC(C)N(C)OCS → C=C/C(C)=N\C.OCS

22
reactant, positions in Å
C 0.459 -3.118 0.297
C -0.042 -2.036 -0.293
C -0.344 -0.751 0.419
C -1.848 -0.518 0.433
N 0.333 0.348 -0.289
C 1.783 0.210 -0.228
O 0.042 1.537 0.476
C -0.594 2.475 -0.349
S 0.467 3.270 -1.590
H 0.730 -3.110 1.345
H 0.612 -4.037 -0.251
H -0.303 -2.058 -1.347
H 0.029 -0.811 1.449
H -2.340 -1.339 0.950
H -2.094 0.410 0.943
H -2.230 -0.475 -0.587
H 2.066 -0.690 -0.766
H 2.139 0.139 0.806
H 2.228 1.074 -0.708
H -1.398 2.013 -0.919
H -0.993 3.232 0.321
H 1.139 4.040 -0.728

22
transition state, 246 kJ/mol above the reactant
C 0.982 -2.193 0.790
C -0.042 -1.973 -0.031
C -0.849 -0.708 -0.074
C -2.262 -0.840 0.474
N -0.785 0.095 -1.196
C 0.366 -0.088 -2.046
O 0.095 1.492 0.211
C 0.615 2.732 0.502
S 2.436 2.802 0.673
H 1.326 -1.430 1.476
H 1.503 -3.140 0.793
H -0.360 -2.759 -0.712
H -0.295 0.107 0.619
H -2.239 -1.190 1.504
H -2.757 0.127 0.431
H -2.837 -1.554 -0.117
H 0.135 -0.932 -2.708
H 1.278 -0.326 -1.499
H 0.505 0.798 -2.657
H 0.387 3.402 -0.334
H 0.165 3.155 1.403
H 2.477 2.228 1.880

22
product, -127 kJ/mol relative to the reactant
C -0.416 -3.169 1.029
C -0.020 -2.299 0.094
C -0.431 -0.887 0.061
C -1.344 -0.380 1.139
N -0.057 -0.057 -0.840
C 0.831 -0.480 -1.915
O -0.486 2.728 -0.942
C 0.236 3.206 0.144
S 2.039 2.907 0.078
H -1.070 -2.882 1.840
H -0.094 -4.199 0.998
H 0.635 -2.641 -0.694
H -0.430 1.751 -0.919
H -0.876 -0.467 2.119
H -1.585 0.661 0.949
H -2.270 -0.955 1.162
H 0.424 -1.323 -2.476
H 1.813 -0.760 -1.532
H 0.960 0.357 -2.595
H 0.131 4.288 0.175
H -0.122 2.796 1.090
H 1.976 1.614 0.416

Bond lengths, start to saddle to product (Å; atoms in order): C3–H13 1.10, 1.21, 2.81; N5–O7 1.44, 2.17, 2.82; O7–H13 2.54, 1.50, 0.98